Computed reactions, easiest found (gas phase, no zero-point energy; products apart; from a machine-learned potential, ±0.5 kcal/mol)

reaction, barrier, reaction energy (kcal/mol)
CC(=O)CC1C=CC1 >> C=C/C=C/CC(C)=O  34  -11
CC(=O)CC1C=CC1 >> C[C@@H]1C[C@H]2C=C[C@H]2O1  55  2
CC(=O)CC1C=CC1 >> C[C@@]1(O)C[C@@H]2C=C[C@@H]21  55  16
CC(=O)CC1C=CC1 >> C=C1C[C@H]2C[C@H](C2)O1  58  1
CC(=O)CC1C=CC1 >> C=C(O)CC1C=CC1  69  12
CC(=O)CC1C=CC1 >> C1=CC=C1.C=C(C)O  79  71